Computed reactions and their energies (gas phase, no zero-point energy; relative to separate molecules; machine-learned potential, ±1.1 kcal/mol)

C=C=C(Cl)ON1N=CO1.N#CCOC=O
- O=COC=C=NC/C=C(/Cl)ON1N=CO1: ΔE -9 kcal/mol  (addition)
- C/C(N=C=COC=O)=C(/Cl)ON1N=CO1: ΔE -12 kcal/mol  (addition)